Calculated reactions and barriers (gas phase, electronic energies; relative to separate molecules; machine-learned potential, ±0.8 kcal/mol)

FNC1[CH:3]=[CH:4]1.NC1N[CH:2]=C[CH2:1]1>>N[C@H]1N[C@@H:2]([C@@H:4]2[C@@H](NF)[CH2:3]2)C=[CH:1]1
broken C1-H5; formed C2-C4, H5-C3
activation energy 28.6 kcal/mol   ΔE -46.4 kcal/mol

FNC1[CH:3]=[CH:4]1.NC1C[CH:1]=C[NH:2]1>>N[C@@H]1C[C@H:1]([C@@H:3]2[C@H](NF)[CH2:4]2)C=[N:2]1
broken N2-H5; formed C1-C3, H5-C4
activation energy 31.0 kcal/mol   ΔE -56.0 kcal/mol